Calculated reaction path (gas phase, electronic energies; machine-learned potential, ±0.6 kcal/mol)

CC(C=O)(/C=C/O)CF → C[C@]1(CF)[C@H](O)[C@@H]1C=O

Start (Å)
C 1.6 0.2 0.2
C 0.1 0.3 0.4
C -0.3 -0.0 1.8
O 0.5 -0.3 2.7
C -0.7 -0.6 -0.5
C -0.2 -1.5 -1.3
O -0.9 -2.3 -2.1
C -0.3 1.8 0.1
F -1.7 2.0 0.3
H 2.1 0.9 0.9
H 1.9 0.4 -0.8
H 1.9 -0.8 0.4
H -1.4 0.0 2.0
H -1.8 -0.4 -0.5
H 0.9 -1.7 -1.4
H -1.8 -2.1 -2.0
H 0.2 2.4 0.8
H -0.0 2.1 -0.9

Saddle point (Å), 47.5 kcal/mol above the start
C 1.6 0.3 0.1
C 0.1 0.5 0.1
C -0.7 -0.4 1.0
O -0.4 -1.5 1.4
C -0.7 -0.3 -0.9
C -0.2 -1.6 -1.2
O -0.8 -2.6 -0.7
C -0.2 2.0 0.1
F -1.6 2.2 0.1
H 2.1 0.9 0.9
H 2.1 0.6 -0.9
H 1.8 -0.7 0.3
H -1.7 0.0 1.3
H -1.8 -0.2 -0.9
H 0.8 -1.7 -1.6
H -0.8 -2.3 0.4
H 0.1 2.4 1.1
H 0.2 2.5 -0.7

Product (Å), 4.2 kcal/mol from the start
C 1.6 0.1 0.3
C 0.1 0.5 0.2
C -0.9 -0.3 0.8
O -0.7 -1.5 1.5
C -0.8 -0.3 -0.7
C -0.4 -1.5 -1.4
O 0.3 -2.4 -0.9
C -0.0 2.0 0.1
F -1.4 2.3 0.0
H 2.0 0.5 1.2
H 2.1 0.4 -0.6
H 1.7 -1.0 0.4
H -1.8 0.2 1.2
H -1.6 0.3 -1.3
H -0.8 -1.7 -2.4
H -0.2 -2.1 0.9
H 0.4 2.4 1.1
H 0.5 2.4 -0.7

Changing bonds at start, saddle and product (Å; atoms numbered as listed): O7–H16 0.96, 1.13, 1.89; C3–C5 2.43, 1.83, 1.54; O4–H16 5.56, 1.34, 0.97